Computed reactions and their energies (gas phase, electronic energies; products apart; closed-shell steps only; from a machine-learned potential, ±3 kJ/mol)

product, reaction energy (kJ/mol)

Reactions of C[C@H](O)[C@](C)(O)[C@@](C)(O)F
CC(=O)[C@@](C)(O)[C@H](C)O.F	36
CC(O)C(C)(C)C(=O)F.O	1
C=C(F)[C@@](C)(O)[C@H](C)O.O	111
CC=O.C[C@@H](O)[C@@](C)(O)F	65
Reactions of CN(O)[C@]12CCC[C@@]1(O)CO2
C=C(O)CCCC(=O)N(C)O	-65
C=N[C@]12CCC[C@@]1(O)CO2.O	-94
CN(O)C12CCC=C1CO2.O	141
CN(O)C12CCCC1=CO2.O	145
CCCC1(N(C)O)OCC1=O	45
COC1(N(C)O)CCCC1=O	-15
Reactions of C=C(NO)C(N)O
C=C(C=O)NO.N	31
C/C(=N/O)C(N)O	-60
C=C(C=N)NO.O	51
N[C@H](O)[C@]1(O)CN1	-120
C/C(=[NH+]/[O-])C(N)O	-26
C[C@]1([C@H](N)O)NO1	2